Computed barriers and reaction energies (gas phase, electronic energies; products apart; closed-shell steps only; machine-learned potential)

CC1=C(C)[CH:1](C)[CH2:2][BH:3]C1 → CC1=C(C)[CH:1](C)[B:3]([CH3:2])C1 (rearrangement): broken C1-C2, B3-H4; formed C1-B3, C2-H4; barrier 58.3 ± 0.6 kcal/mol; ΔE -9.0 ± 0.6 kcal/mol

CC1=C(C)[CH2:3]BC[CH:1]1[CH3:2] → CC1=[CH:1]CB[CH:3]=C1C.[CH4:2] (loss of methane): broken C1-C2, C3-H4; formed C2-H4; barrier 69.2 ± 0.7 kcal/mol; ΔE 7.2 ± 0.6 kcal/mol

CC1C[BH:3]C[C:1](C)=[C:2]1C → C[C@H]1C[B:3]2C[C@@:1]2(C)[C@H:2]1C (rearrangement): broken B3-H4; formed C1-B3, C2-H4; barrier 77.5 ± 2.1 kcal/mol; ΔE 28.8 ± 0.6 kcal/mol

CC1(C(=O)N=O)C[C:1](=[NH:2])[S:3]1 → CC(C[C:1]#[N:2])(C(=O)N=O)[SH:3] (rearrangement): broken C1-S3, N2-H4; formed S3-H4; barrier 46.8 ± 2.1 kcal/mol; ΔE -6.6 ± 2.1 kcal/mol

C[C:1]1(C(=O)N=O)[CH2:2][C:3](=N)[S:4]1 → C[C:1](C(=O)N=O)=[CH2:2].N=[C:3]=[S:4] (retro-[2+2] cycloaddition): broken C1-S4, C2-C3; barrier 51.5 ± 2.1 kcal/mol; ΔE 9.6 ± 2.1 kcal/mol

N=C1C[C:2](C(=O)N=O)([CH3:1])[S:3]1 → N=C(C[C:2](C(=O)N=O)=[CH2:1])[SH:3] (rearrangement): broken C1-H4, C2-S3; formed S3-H4; barrier 52.2 ± 2.1 kcal/mol; ΔE 5.4 ± 2.1 kcal/mol

CC1(C(=O)N=O)S[C:2](=[NH:3])[CH2:1]1 → C[C@]1(C(=O)N=O)S[C@H:2]2[C@@H:1]1[NH:3]2 (rearrangement): broken C1-H4; formed C1-N3, C2-H4; barrier 88.5 ± 2.1 kcal/mol; ΔE 26.4 ± 2.1 kcal/mol

CC1(C(=O)N=O)SC(=[NH:2])[CH2:1]1 → CC1(C(=O)N=O)SC([NH2:2])=[CH:1]1 (rearrangement): broken C1-H3; formed N2-H3; barrier 91.0 ± 2.1 kcal/mol; ΔE 8.0 ± 2.1 kcal/mol

CC1(C(=O)N=O)S[C:2](=[NH:3])[CH2:1]1 → CC(S[C:2]#[N:3])(C(=O)N=O)[CH3:1] (rearrangement): broken C1-C2, N3-H4; formed C1-H4; barrier 92.9 ± 2.1 kcal/mol; ΔE -3.1 ± 2.1 kcal/mol

S=[C:2]([CH3:1])[B:3]1CCOC1 → [S+]#[C:2][B-:3]1([CH3:1])CCOC1 ([1,2] shift of a group): broken C1-C2; formed C1-B3; barrier 27.4 ± 0.6 kcal/mol; ΔE 16.9 ± 0.6 kcal/mol

CC(=S)[B:1]1C[O:4][CH2:3][CH2:2]1 → CC(=S)[B:1]1C[O:4]1.[CH2:2]=[CH2:3] (loss of ethylene): broken B1-C2, C3-O4; formed B1-O4; barrier 37.6 ± 0.6 kcal/mol; ΔE 21.0 ± 0.6 kcal/mol

CC(=S)[B:1]1CO[CH2:2]C1 → CC(=S)[BH-:1]1C[O+]=[CH:2]C1 (hydrogen shift): broken C2-H3; formed B1-H3; barrier 43.2 ± 0.6 kcal/mol; ΔE 29.2 ± 0.6 kcal/mol

C1CB(C([CH3:1])=[S:2])CO1 → C1CB(C(=[CH2:1])[SH:2])CO1 ([1,3] hydrogen shift): broken C1-H3; formed S2-H3; barrier 58.5 ± 0.6 kcal/mol; ΔE 2.6 ± 0.6 kcal/mol

C1C[C@H:3]2C[C@@:2]12[PH2:1] → C1C[CH2:3]C[C:2]1=[PH:1] (rearrangement): broken P1-H4, C2-C3; formed C3-H4; barrier 56.8 ± 2.0 kcal/mol; ΔE -27.6 ± 0.4 kcal/mol

P[C@@:1]12C[C@@H:4]1[CH2:3][CH2:2]2 → P[C:1](C[CH:4]=[CH2:3])=[CH2:2] (rearrangement): broken C1-C4, C2-C3; barrier 63.3 ± 2.0 kcal/mol; ΔE -9.0 ± 0.4 kcal/mol

C1C[C@@H:3]2[C@@:2]1([PH2:1])[CH2:4]2 → C(C[CH:3]=[CH2:4])[CH:2]=[PH:1] (rearrangement): broken P1-H5, C2-C3, C2-C4; formed C2-H5; barrier 69.6 ± 0.5 kcal/mol; ΔE -8.9 ± 0.4 kcal/mol